O/C=C\C1CO1 with 7 partners: lowest calculated barriers found (gas phase, electronic energies; relative to separate molecules; machine-learned potential)

- hydroxyborane → OB[C@H](CO)[C@@H]1CO1 (barrier 63 ± 2 kJ/mol, reaction energy -104 ± 2 kJ/mol)
- hydrogen cyanide → N=C[C@H](C=O)[C@H]1CO1 (barrier 112 ± 2 kJ/mol, reaction energy -45 ± 2 kJ/mol)
- 1,3-butadiene → O[C@H]1CC=CC[C@H]1[C@H]1CO1 (barrier 136 ± 2 kJ/mol, reaction energy -162 ± 2 kJ/mol)
- hydrogen fluoride → O/C=C\C(F)CO (barrier 138 ± 2 kJ/mol, reaction energy -95 ± 2 kJ/mol)
- pyrrole → O=C[C@H]([C@@H]1CC=CN1)[C@@H]1CO1 (barrier 143 ± 3 kJ/mol, reaction energy -10 ± 3 kJ/mol)
- imidazole → O=C[C@H]([C@@H]1CN=CN1)[C@@H]1CO1 (barrier 152 ± 3 kJ/mol, reaction energy -27 ± 3 kJ/mol)
- ethanol → CCO[C@H](O)C[C@@H]1CO1 (barrier 220 ± 2 kJ/mol, reaction energy -82 ± 2 kJ/mol)